Easiest reactions found, calculated (gas phase, no zero-point energy; products apart; from a machine-learned potential, ±0.5 kcal/mol)

**CCC1CC(=O)N1**
* C=CCC.N=C=O, activation energy 49.6 kcal/mol   reaction energy +12.2 kcal/mol  (retro-[2+2] cycloaddition)
* C=C([O-])/[NH+]=C/CC, activation energy 53.4 kcal/mol   reaction energy +33.2 kcal/mol  (ring opening)
* C=C=O.CCC=N, activation energy 55.7 kcal/mol   reaction energy +34.4 kcal/mol  (retro-[2+2] cycloaddition)
* CCC1CC(O)=N1, activation energy 62.9 kcal/mol   reaction energy +15.4 kcal/mol  ([1,3] hydrogen shift)
* CCC(N)C=C=O, activation energy 81.6 kcal/mol   reaction energy +17.0 kcal/mol
* CCC1C=C(O)N1, activation energy 87.8 kcal/mol   reaction energy +31.9 kcal/mol  ([1,3] hydrogen shift)
* NC1CCC(=O)C1, activation energy 95.3 kcal/mol   reaction energy -5.0 kcal/mol
* CCC(C)N=C=O, activation energy 98.8 kcal/mol   reaction energy -8.7 kcal/mol